Addition, calculated reaction energy (gas phase, electronic energies; relative to separate molecules; closed-shell steps only; from a machine-learned potential, ±0.8 kcal/mol)

(reaction energy; kcal/mol)
O=CC12CN1N2.OC1=C(F)CN1 | OC1=C(F)CN1[C@H](O)[C@]12CN1N2 | -15.6
C=CC#CC=O.NC(N)=C1CN1 | C=CC(=C=CO)C1(C(=N)N)CN1 | -41.4
CC(N)NCN.N=CC1(O)CC1 | C[C@H](N)NCN[C@H](N)C1(O)CC1 | -15.3
CSC(N)(O)F.O=C(O)C1CN1 | CS[C@](O)(F)NC(O)(O)[C@@H]1CN1 | 2.3
C#COCN=O.CCC1NC1=O | C=C(OCN=O)OC1=C(CC)N1 | 4.8
NC(N)OCS.S=C1C(Br)=NN2SN12 | NC(N)OCSC1(S)C(Br)=NN2SN21 | -12.6
CC1=CC(=O)O1.NC1(N)CC1=O | C=C1OC(=O)[C@H]1O[C@H]1CC1(N)N | -25.0
CC#CNC#N.CC1(F)NCS1 | C/C(=[C-]\NC#N)[NH+]1CSC1(C)F | 16.4